Isomers by computed energy, eV (gas phase, no zero-point energy; best shapes found; ±0.03 eV)

| isomer | energy |
|---|---|
| Fc1cc(-c2ccco2)on1 | 0.00 |
| C=C=CC(=O)c1cc(F)no1 | 1.31 |
| O=CCC#Cc1cc(F)no1 | 1.53 |